Calculated reaction path (gas phase, no zero-point energy; ±0.6 kcal/mol)

O=C1SC(F)(Br)C1=O → O=C(Br)C(=O)C(F)=S

Start (Å)
O -1.8 -1.7 -0.8
C -1.1 -0.8 -0.4
S -1.3 1.0 -0.4
C 0.4 0.8 0.3
F 0.5 1.2 1.6
Br 1.8 1.5 -0.8
C 0.3 -0.8 0.2
O 1.1 -1.6 0.5

Saddle point (Å), 29 kcal/mol above the start
O -1.1 -1.4 -1.7
C -0.7 -0.8 -0.8
S -1.6 1.1 0.2
C -0.1 0.7 0.8
F 0.5 1.3 1.8
Br 1.5 0.8 -1.3
C 0.3 -0.6 0.4
O 0.9 -1.5 0.9

Product (Å), 4 kcal/mol from the start
O -0.7 -1.4 -1.6
C 0.0 -0.7 -1.1
S -1.6 1.5 0.4
C -0.4 0.6 1.1
F -0.0 0.8 2.3
Br 1.2 0.5 -2.2
C 0.3 -0.5 0.4
O 1.1 -1.2 0.9

Bond lengths, start to saddle to product (Å; atoms in order): C2–S3 1.82, 2.32, 3.07; C4–Br6 1.92, 2.61, 3.62; C2–Br6 3.76, 2.73, 1.94